Calculated relative energies of isomers, kcal/mol (gas phase, no zero-point energy; best shapes found; from a machine-learned potential)

OC=C1CCCC1  0.0
OCC1=CCCC1  2.0 ± 0.3
C=C1COC(C)C1  7.7 ± 0.3
C=C1CCCOC1  7.9 ± 0.3
C=CCC(=C)CO  20.3 ± 0.3

---

C=C1C=C(C)CC1(O)Br  0.0
C=C[C@H]1[C@H](C)[C@@H]1C(=O)Br  10.7 ± 0.6
C=C=CC(C)CC(=O)Br  18.0 ± 0.6
C=C(Br)OC(=C)/C=C/C  30.5 ± 0.6
C=C=CC(C)/C=C(\O)Br  38.8 ± 0.6

---

C/C=C(\C(C)=N\C)C(C)Cl  0.0
CC[C@]1(/C(C)=N/C)C[C@@H]1Cl  8.7 ± 0.7
CC1=C([C@H](C)Cl)[C@H](C)N1C  11.2 ± 0.7

---

C/C=C/C=[NH+]/C(C)=O  0.0
CC(=O)/[NH+]=C/C1CC1  14.1 ± 0.6
CC(=[OH+])/N=C/C1CC1  22.3 ± 0.6
C=C/C=C\[NH2+]C(C)=O  24.3 ± 0.6
CC1=[NH+]C(C2CC2)O1  27.8 ± 0.6

---

CC#CC1=NC(S)CC1  0.0
CC#C/C(CC)=N/C=S  13.3 ± 0.6
C=C=C=C1CCC(S)N1  13.7 ± 0.6
CC1=CC2=NC(CC2)S1  17.5 ± 0.6
CC#CC1=[NH+]C([S-])CC1  20.2 ± 0.6
C=C=C=C=NC(S)CC  36.8 ± 0.6

---

CCC1(Cl)CC=CO1  0.0
CC1(CCl)CC=CO1  0.8 ± 0.6
C/C(=C\Cl)CCC=O  5.7 ± 0.6
CC(/C=C\C=O)CCl  6.5 ± 0.6
C=C(CCl)CCC=O  7.4 ± 0.6
C/C(=C/Cl)C/C=C\O  12.7 ± 0.6
C/C(=C\Cl)C/C=C\O  13.3 ± 0.6
C=C(CCl)C/C=C\O  14.4 ± 0.6